Calculated relative energies of isomers, kcal/mol (gas phase, no zero-point energy; best shapes found; machine-learned potential, ±0.5 kcal/mol)

CC1=CC(C)(C)C(=C=O)CC1 < CC#CC(C)(C)C(=C=O)CC < CCC#COC(C)=C=C(C)C
0, 34, 69

---

O=C/C(=C\O)C(F)(F)F < O=C/C=C/OC(F)(F)F < OC=C=COC(F)(F)F
0, 11, 37